Retro-[4+2] cycloaddition: 12 computed examples (electronic energies, gas phase; products apart; closed-shell steps only; from a machine-learned potential)

barrier, reaction energy in kcal/mol
Cc1non(O)[nH]o1 → CC(=O)N=O.N=NO: 8.7 ± 0.6, -36.0 ± 2.1
CC1=C=CNOC1C → CC#CC=N.CC=O: 13.4 ± 0.6, -36.2 ± 0.6
C/C=C1/C#CSCO1 → C=O.CC=C=C=C=S: 18.9 ± 0.6, -0.9 ± 0.6
CC=C=C1OCC=C(Br)N1C → C=C/C(Br)=N/C.CC=C=C=O: 33.0 ± 0.8, 10.7 ± 0.8
S=C1NC=C=CO1 → C#CC=O.N=C=S: 34.6 ± 0.5, -4.4 ± 0.5
C=C1OCOC2CCN12 → C=C([O-])[N+]1=CCC1.C=O: 37.9 ± 0.6, 44.9 ± 0.7
CC1=C=C(C)C(=O)NC1 → C=C(C)C#CC.N=C=O: 46.0 ± 0.6, -0.6 ± 0.6
CCC1=NCSCC1 → C=NC(=C)CC.C=S: 55.1 ± 0.6, 49.1 ± 0.6
CC1=C=C(F)CCC1(C)O[SiH3] → C/C(C#CF)=C(/C)O[SiH3].C=C: 55.1 ± 0.8, 36.5 ± 0.8
C=C1CC(SCCl)=CCS1 → C=C=S.C=CC(=C)SCCl: 56.6 ± 0.7, 42.1 ± 0.7
O=C1CC=C=CC1 → C#CC=C.C=C=O: 58.3 ± 0.3, 20.1 ± 0.3
CCOC1=C(O)CCCN1 → C=C.C=C(O)C(=N)OCC: 59.6 ± 0.7, 23.6 ± 0.7